Easiest computed reactions found for CCN=C=N, by partner (gas phase, electronic energies; relative to separate molecules; ±0.6 kcal/mol)

barrier and reaction energy in kcal/mol
formic acid → CC/N=C(/N)OC=O   9.0   -14.6
phosphaethene → CCN(C#N)PC   12.7   -38.2
hydrazine → CC/N=C(/[NH-])[NH2+]N   16.3   14.4
N,N-dimethylvinylamine → CCN=C=NC(C)N(C)C   23.4   -17.5
formonitrile oxide → CCN(C#[NH+])/C=N\[O-]   26.1   22.0
hydrogen sulfide → CC/N=C(/N)S   26.2   -20.1
cyclopentadiene → CCN(C#N)C1C=CCC1   29.1   -20.5
imidazole → C/C=N\C(=N)C1CN=CN1   38.5   -4.7
1,3-butadiene → C=CC(C)C(=N)/N=C/C   40.9   -22.6
phosphine → CC/N=C(/N)P   47.9   -20.7